Computed reactions and barriers (electronic energies, gas phase; products apart; from a machine-learned potential)

O=[C:2]=C(OCCl)C(O)=[CH2:1]>>O=[C:2]1C(OCCl)=C(O)[CH2:1]1
formed C1–C2
ΔE = -14 ± 1 kcal/mol; Ea = 13 ± 1 kcal/mol

O=[C:4]=[C:3](OCCl)C(=[CH2:1])[OH:2]>>O=[CH:4][C:3]1(OCCl)C(=[O:2])[CH2:1]1
broken O2–H5; formed C1–C3, C4–H5
ΔE = 8 ± 1 kcal/mol; Ea = 50 ± 2 kcal/mol

O=C=C(OCCl)C(=[CH2:1])[OH:2]>>O=C=C(OCCl)C([CH3:1])=[O:2]
broken O2–H3; formed C1–H3
ΔE = -13 ± 1 kcal/mol; Ea = 54 ± 1 kcal/mol

C=[C:1]([OH:2])[C:3](=C=O)OCCl>>C=[C:1]=[O:2].O=C=[CH:3]OCCl
broken C1–C3, O2–H4; formed C3–H4
ΔE = 22 ± 1 kcal/mol; Ea = 64 ± 1 kcal/mol

C=C(C(OCCl)=[C:2]=[O:3])[OH:1]>>C=C1C(OCCl)=[C:2]([OH:3])[O:1]1
broken O1–H4; formed O1–C2, O3–H4
ΔE = 20 ± 1 kcal/mol; Ea = 75 ± 1 kcal/mol